Loss of carbon dioxide: 5 computed examples (gas phase, no zero-point energy; products apart; closed-shell steps only; ±0.6 kcal/mol)

(reaction energy; kcal/mol)
- O=C1ON2CC2S1 → C=NC=S.O=C=O: -45.8
- C[SiH2]C(=C=C(C)P)C(=O)O → C[SiH2]C#CC(C)P.O=C=O: -5.3
- O=CSCSC(=O)O → O=C=O.O=CSCS: -6.3
- C=CN=C=C(C)C(=O)O → C=CN=C=CC.O=C=O: +0.1
- Cn1[c-][n+](C)cc1C(=O)O → Cn1[c-][n+](C)cc1.O=C=O: -1.5